Computed barriers and reaction energies (gas phase, electronic energies; reactants and products apart; closed-shell steps only)

C(/[OH:1])=[C:2]1\CN1.C=NC1[CH:3]=[CH:4]1>>C=N[C@H]1[CH2:3][C@@H:4]1[C@:2]1(C=[O:1])CN1
broken O1–H5; formed C2–C4, H5–C3
energy change -311 ± 3 kJ/mol   activation energy 66 ± 3 kJ/mol

CC(=C(C)[CH3:1])C(Br)=[S:2]>>CC(/C(C)=C(/Br)[SH:2])=[CH2:1]
broken C1–H3; formed S2–H3
energy change 21 ± 2 kJ/mol   activation energy 115 ± 2 kJ/mol

CC(=[C:1](C)C)[C:2](=S)[Br:3]>>CC([C:1](C)(C)[Br:3])=[C:2]=S
broken C2–Br3; formed C1–Br3
energy change 3 ± 2 kJ/mol   activation energy 134 ± 2 kJ/mol

CC(=C(C)[C:2](=S)[Br:3])[CH3:1]>>CC(C(C)=[C:2]=S)=[CH2:1].[BrH:3]
broken C1–H4, C2–Br3; formed Br3–H4
energy change 80 ± 2 kJ/mol   activation energy 140 ± 2 kJ/mol

C[C:1](C)=[C:2](C)[C:3](=S)[Br:4]>>C[C:1]1(C)[C:2](C)([Br:4])[C:3]1=S
broken C3–Br4; formed C1–C3, C2–Br4
energy change 75 ± 2 kJ/mol   activation energy 194 ± 2 kJ/mol

N[C:4]#C[C:3](Cl)(Cl)[C:2]1([CH3:1])COC1>>C1OC[C:2]1=[CH2:1].N[CH:4]=C=[C:3](Cl)Cl
broken C1–H5, C2–C3; formed C4–H5
energy change 114 ± 3 kJ/mol   activation energy 275 ± 3 kJ/mol

C[C:1]1(C(Cl)(Cl)C#CN)[CH2:2][O:3][CH2:4]1>>C[C:1](C(Cl)(Cl)C#CN)=[CH2:4].[CH2:2]=[O:3]
broken C1–C2, O3–C4
energy change 45 ± 3 kJ/mol   activation energy 284 ± 3 kJ/mol

N[C:3]#[C:2]C(Cl)(Cl)C1([CH3:1])COC1>>N[C:3]1=[CH:2]C(Cl)(Cl)C2(COC2)[CH2:1]1
broken C1–H4; formed C1–C3, C2–H4
energy change -169 ± 3 kJ/mol   activation energy 291 ± 9 kJ/mol

CC1(C(Cl)(Cl)[C:1]#C[NH2:2])COC1>>CC1(C(Cl)(Cl)[CH:1]=C=[NH:2])COC1
broken N2–H3; formed C1–H3
energy change -56 ± 3 kJ/mol   activation energy 313 ± 3 kJ/mol

NC#CC(Cl)(Cl)C1([CH3:1])C[O:3][CH2:2]1>>NC#CC(Cl)(Cl)C1(C[OH:3])[CH2:1][CH2:2]1
broken C1–H4, C2–O3; formed C1–C2, O3–H4
energy change -10 ± 3 kJ/mol   activation energy 394 ± 3 kJ/mol

CCC(=N)[C@@H](C)O[C@@H:1]([CH3:2])[F:3]>>CCC(=N)C(C)O[CH:1]=[CH2:2].[FH:3]
broken C1–F3, C2–H4; formed F3–H4
energy change 90 ± 3 kJ/mol   activation energy 237 ± 3 kJ/mol

C[C@@H](F)O[C@H](C)C([CH2:1]C)=[NH:2]>>C[C@@H](F)O[C@H](C)/C(=[CH:1]\C)[NH2:2]
broken C1–H3; formed N2–H3
energy change 16 ± 3 kJ/mol   activation energy 288 ± 3 kJ/mol

CCC(=N)[C@@H](C)[O:1][C@H:2](F)[CH3:3]>>CCC(=N)C(C)[OH:1].F[CH:2]=[CH2:3]
broken O1–C2, C3–H4; formed O1–H4
energy change 109 ± 3 kJ/mol   activation energy 336 ± 3 kJ/mol

CCC(=N)[C@@H:1](C)[O:2][C@@H:3](C)[F:4]>>CCC(=N)[CH:1](C)[F:4].C[CH:3]=[O:2]
broken C1–O2, C3–F4; formed C1–F4
energy change 65 ± 3 kJ/mol   activation energy 337 ± 3 kJ/mol

CCC([C@@H](C)[O:2][C@@H:3](C)F)=[NH:1]>>CC/C([C@@H](C)[OH:2])=[N:1]\[C@@H:3](C)F
broken N1–H4, O2–C3; formed N1–C3, O2–H4
energy change 5 ± 3 kJ/mol   activation energy 403 ± 3 kJ/mol

O[C:4]1(O)C(=[CH2:1])C[CH:2]1[OH:3]>>O[C:4](O)=C(C[CH:2]=[O:3])[CH3:1]
broken C2–C4, O3–H5; formed C1–H5
energy change -72 ± 1 kJ/mol   activation energy 188 ± 1 kJ/mol

OC1(O)C(=[CH2:1])[CH2:2][CH:3]1[OH:4]>>OC(O)(C([CH3:1])=[CH2:2])[CH:3]=[O:4]
broken C2–C3, O4–H5; formed C1–H5
energy change -52 ± 1 kJ/mol   activation energy 205 ± 1 kJ/mol

C=C1CC(O)[C:1]1([OH:2])[OH:3]>>C=C1CC(O)[C:1]1=[O:3].[OH2:2]
broken C1–O2, O3–H4; formed O2–H4
energy change 40 ± 1 kJ/mol   activation energy 222 ± 2 kJ/mol

C=C1C[CH:1]([OH:2])[C:3]1(O)[OH:4]>>C=C(C[CH-:1][OH2+:2])[C:3](O)=[O:4]
broken C1–C3, O4–H5; formed O2–H5
energy change 199 ± 2 kJ/mol   activation energy 239 ± 2 kJ/mol

CC(=[CH2:1])[CH:2]1C(=N)C[CH2:4][NH:3]1>>CC([CH3:1])=[CH:2]C(=N)C[CH:4]=[NH:3]
broken C2–N3, C4–H5; formed C1–H5
energy change 10 ± 3 kJ/mol   activation energy 268 ± 3 kJ/mol

C=C(C)C1C(=[NH:4])[CH2:3][CH2:2][NH:1]1>>C=C(C)C(C(=[CH2:3])[NH2:4])[N:1]=[CH2:2]
broken N1–H5, C2–C3; formed N4–H5
energy change 62 ± 3 kJ/mol   activation energy 292 ± 3 kJ/mol

C=C(C)[CH:1]1NCCC1=[NH:2]>>C=C(C)[C:1]1=C([NH2:2])CCN1
broken C1–H3; formed N2–H3
energy change -11 ± 3 kJ/mol   activation energy 308 ± 3 kJ/mol

C=C(C)C1NC[CH2:1][C:2]1=[NH:3]>>C=C(C)C(NC[CH3:1])[C:2]#[N:3]
broken C1–C2, N3–H4; formed C1–H4
energy change 3 ± 3 kJ/mol   activation energy 395 ± 3 kJ/mol

Cl[C@H]([C@H]1CN1)[OH:1].N#CC(O)[CH:3]=[CH2:2]>>N#C[C@H](O)[C@@H:3]([O:1][C@H](Cl)[C@H]1CN1)[CH3:2]
broken O1–H4; formed O1–C3, H4–C2
energy change -67 ± 4 kJ/mol   activation energy 229 ± 4 kJ/mol

N#CC(O)[CH:3]=[CH2:2].O[C@H](Cl)[C@H]1C[NH:1]1>>N#C[C@H](O)[C@H:3]([N:1]1C[C@@H]1[C@H](O)Cl)[CH3:2]
broken N1–H4; formed N1–C3, H4–C2
energy change -92 ± 4 kJ/mol   activation energy 235 ± 4 kJ/mol

C=N[C:1]1([Br:2])NO[NH:3]1>>C=N[C:1]1=[N:3]ON1.[BrH:2]
broken C1–Br2, N3–H4; formed Br2–H4
energy change 8 ± 2 kJ/mol   activation energy 58 ± 2 kJ/mol

C=N[C:1]1([Br:2])N[O:3][NH:4]1>>C=N/[C:1](N[O-:3])=[NH+:4]\[Br:2]
broken C1–Br2, O3–N4; formed Br2–N4
energy change -132 ± 2 kJ/mol   activation energy 195 ± 9 kJ/mol